[1,5] hydrogen shift, calculated barrier and reaction energy (gas phase, electronic energies; closed-shell steps only)

(barrier, reaction energy; kcal/mol)
C#CCP(=O)(O)O | [C-]#CC[P+](O)(O)O | 63.5 ± 0.5 | 59.7 ± 0.5
C#CC(C)C(=O)/C=N\S | C#CC(C)/C(O)=C/N=S | 13.4 ± 0.6 | 11.8 ± 2.1
NSC(=C=O)C(N)=C=C(N)[SiH3] | [NH-]C(=C=C([NH3+])[SiH3])C(=C=O)SN | 48.1 ± 0.8 | 39.7 ± 0.8
C=C/C(C)=C(/O)C(C)F | C/C=C(\C)C(=O)C(C)F | 81.5 ± 0.6 | -7.7 ± 0.6
CSCC(C)(N)[O-] | [CH2-]SCC(C)(N)O | 12.4 ± 0.5 | 11.9 ± 0.5
O=C=C1NCNC=C1F | O=CC1=C(F)C=NCN1 | 63.7 ± 0.6 | -13.4 ± 0.6